Computed reactions, easiest found (gas phase, no zero-point energy; products apart; closed-shell steps only; from a machine-learned potential, ±0.6 kcal/mol)

CC[C@@]1(N)CC[C@@]1(C)F
- C=C1CCC1(N)CC.F: ΔE 19.1 kcal/mol, barrier 62.3 kcal/mol  (loss of hydrogen fluoride)
- CCC1(N)CC=C1C.F: ΔE 19.8 kcal/mol, barrier 64.6 kcal/mol  (loss of hydrogen fluoride)
- C=C(F)CC[C-]([NH3+])CC: ΔE 66.0 kcal/mol, barrier 78.0 kcal/mol
- C/C=C1\CCC1(C)F.N: ΔE 17.6 kcal/mol, barrier 80.9 kcal/mol  (loss of ammonia)
- C=CC(C)(F)[C-]([NH3+])CC: ΔE 55.4 kcal/mol, barrier 95.7 kcal/mol